Calculated relative energies of isomers, kcal/mol (gas phase, no zero-point energy; best shapes found; ±0.6 kcal/mol)

C[C@@H]1CN[SiH2][C@H](S)C1  0.0
CC(C)CN[SiH2]C=S  20.9
C=N[SiH2]C(S)CCC  22.0
CC(CC=S)CN[SiH3]  25.9
CC(CCS)CN=[SiH2]  47.8

C=NON/C(N=C=S)=N\[NH+]=[SiH-]  0.0
C=NONC1(N=C=S)[NH+]2N[Si-]21  11.1
C=NON[C@@]1(N=C=S)N2N[Si@@H]21  24.6